Computed reactions and their energies (gas phase, electronic energies; reactants and products apart; closed-shell steps only)

C/C(C#N)=C\N.C=NCNC

| product | reaction energy (kcal/mol) | kind |
|---|---|---|
| C=C(C#N)C(N)CNCNC | -14.1 ± 0.8 | addition |

---

CC(=O)N[C@@H]1CCC=C[C@H]1c1ccco1

| product | reaction energy (kcal/mol) | kind |
|---|---|---|
| C.O=C=N[C@@H]1CCC=C[C@H]1c1ccco1 | +15.3 ± 1.1 | loss of methane |

---

CC/C=C/PON

| product | reaction energy (kcal/mol) | kind |
|---|---|---|
| CC/C=C/P[NH2+][O-] | +27.5 ± 0.5 | [1,2] shift of a group |
| CCC1CP1ON | -2.9 ± 0.5 |  |
| CCCC=P.N=O | +41.5 ± 0.5 |  |

---

N[C@@H]1C=CCC[C@H]1N

| product | reaction energy (kcal/mol) | kind |
|---|---|---|
| N.NC1C=CC=CC1 | +14.4 ± 0.6 | loss of ammonia |
| N[C-]1C=CCCC1[NH3+] | +59.3 ± 0.6 | [1,3] hydrogen shift |
| N/C=C\CC/C=C/N | +15.6 ± 0.6 |  |
| CC/C=C\C(N)C=N | +18.4 ± 0.6 |  |